Calculated reaction path (electronic energies, gas phase; ±0.03 eV)

C=C1OCC(O)N=C1N → C=C(OCC=O)C(=N)N

Start (Å)
C -2.20 0.82 -0.74
C -1.09 0.21 -0.31
O -1.19 -1.03 0.25
C 0.05 -1.71 0.46
C 1.02 -0.78 1.14
O 2.23 -1.47 1.30
N 1.25 0.40 0.33
C 0.25 0.83 -0.35
N 0.38 1.98 -1.10
H -2.17 1.84 -1.10
H -3.16 0.32 -0.67
H -0.18 -2.57 1.07
H 0.48 -2.03 -0.49
H 0.62 -0.47 2.11
H 2.93 -0.81 1.18
H 1.34 2.27 -1.21
H -0.15 2.01 -1.95

Saddle point (Å), 1.88 eV above the start
C -2.09 0.86 -0.86
C -1.06 0.23 -0.29
O -1.25 -0.92 0.40
C -0.06 -1.71 0.61
C 0.97 -0.90 1.38
O 2.25 -1.30 1.22
N 1.13 0.41 0.63
C 0.31 0.78 -0.29
N 0.64 1.70 -1.23
H -1.96 1.83 -1.32
H -3.08 0.43 -0.83
H -0.39 -2.58 1.17
H 0.37 -2.01 -0.34
H 0.64 -0.70 2.40
H 2.24 0.02 0.63
H 1.61 1.98 -1.28
H 0.13 1.69 -2.09

Product (Å), 0.68 eV from the start
C -2.05 0.79 -0.78
C -0.93 0.31 -0.21
O -1.03 -0.75 0.63
C 0.00 -1.73 0.60
C 0.96 -1.59 1.77
O 1.97 -2.24 1.83
N 1.26 0.80 0.57
C 0.40 0.96 -0.36
N 0.54 1.75 -1.49
H -2.02 1.71 -1.34
H -2.99 0.30 -0.61
H -0.49 -2.70 0.68
H 0.56 -1.70 -0.33
H 0.63 -0.91 2.57
H 2.13 1.28 0.37
H 1.47 2.06 -1.69
H 0.01 1.47 -2.29

Changing bonds at start, saddle and product (Å; atoms numbered as listed): C5–N7 1.44, 1.52, 2.69; O6–H15 0.96, 1.44, 3.82; N7–H15 2.24, 1.17, 1.02